Loss of acetone, calculated barrier and reaction energy (electronic energies, gas phase; products apart; closed-shell steps only; ±0.6 kcal/mol)

barrier, reaction energy in kcal/mol
- C=CC(Cl)(C#N)C(C)(C)O → C=CC(Cl)=C=N.CC(C)=O: 45, +34
- C=C(C)O/C=C/Cl → C#CCl.CC(C)=O: 67, +24
- CC(C[SiH3])C(C)(C)O → CC(C)=O.CCC[SiH3]: 86, +10
- C=C=C(C(=C)C)C(C)(C)OC → C=C=C=C(C)CC.CC(C)=O: 86, +6
- C=C(C)OC(C)(CC)SN → C=C(CC)SN.CC(C)=O: 39, +2
- C=C(C)OC(C)(CC)SN → C/C=C(/C)SN.CC(C)=O: 39, +1